Computed barriers and reaction energies (electronic energies, gas phase; products apart; closed-shell steps only; ±3 kJ/mol)

CC(C)/[C:4](=C\[O:3][CH2:2][CH3:1])NN>>CC(C)[CH:4](C=[O:3])NN.[CH2:1]=[CH2:2]
broken C1-H5, C2-O3; formed C4-H5
barrier 227 kJ/mol; reaction energy 48 kJ/mol